Calculated reactions, lowest barriers found (electronic energies, gas phase; machine-learned potential)

Start: C[C@H]1CC[C@@]1(C)C(=S)Cl

| product | barrier (kcal/mol) | reaction energy (kcal/mol) | kind |
|---|---|---|---|
| C=CCC/C(C)=C(/S)Cl | 38.3 ± 0.6 | +5.0 ± 0.6 |  |
| C/C=C/C/C(C)=C(\S)Cl | 44.1 ± 2.1 | +2.4 ± 0.6 |  |
| CC1=C(Cl)SCCC1C | 63.8 ± 2.1 | -17.2 ± 0.6 | [1,3] shift of a group |